Easiest reactions found, calculated (electronic energies, gas phase; closed-shell steps only; ±0.6 kcal/mol)

Reactant: NC1=NN=CC1=C=O
Product: N=C1NN=CC1=C=O
Barrier: 54.6 kcal/mol
Reaction energy: 1.8 kcal/mol

Reactant: NC1=NN=CC1=C=O
Product: N=C=N/N=C\C#CO
Barrier: 66.1 kcal/mol
Reaction energy: 60.0 kcal/mol

Reactant: NC1=NN=CC1=C=O
Product: N=C=N/N=C\C=C=O
Barrier: 78.2 kcal/mol
Reaction energy: 23.4 kcal/mol

Reactant: NC1=NN=CC1=C=O
Product: N=C1N=NCC1=C=O
Barrier: 105.5 kcal/mol
Reaction energy: 13.6 kcal/mol